Lowest calculated barriers found (electronic energies, gas phase; relative to separate molecules; closed-shell steps only)

C=C1CC(=O)C(C)C1(C)C
- C=CC(=O)CC(C)=C(C)C: energy change 19 ± 1 kcal/mol, activation energy 66 ± 1 kcal/mol
- C=C(C)C(=C)C/C(O)=C\C: energy change 27 ± 1 kcal/mol, activation energy 70 ± 1 kcal/mol
- C=C(C=C=O)C(C)(C)CC: energy change 22 ± 1 kcal/mol, activation energy 79 ± 1 kcal/mol
- CC1(C)[C@@]2(C)C(=O)C[C@@]12C: energy change 24 ± 1 kcal/mol, activation energy 81 ± 2 kcal/mol
- C#CC(C)(C)C(C)C(C)=O: energy change 32 ± 1 kcal/mol, activation energy 116 ± 1 kcal/mol

CC1=COC1=S.O=NCCl
- CC1=C([S-])OC1[N+](=O)CCl: energy change -11 ± 2 kcal/mol, activation energy 16 ± 2 kcal/mol
- C=C1C(=S)OC1ONCCl: energy change -38 ± 1 kcal/mol, activation energy 23 ± 1 kcal/mol
- C[C@]1(N=O)C(=S)O[C@H]1CCl: energy change -41 ± 1 kcal/mol, activation energy 37 ± 1 kcal/mol

CCC(=S)OO
- C/C=C(\S)OO: energy change 18 ± 1 kcal/mol, activation energy 69 ± 1 kcal/mol